Addition, calculated (gas phase, electronic energies; relative to separate molecules; from a machine-learned potential, ±4 kJ/mol)

(reaction energy; kJ/mol)
C=C=CNN.CC(Br)SC=S>>C#C[C@@H](NN)[C@@H](S)S[C@@H](C)Br  -56
C#CCN(C)P.N/C=N\CPN>>CN(P)C/C=C/C(N)/N=C\PN  -107
C/C(O)=C(\P)Br.C1=C2ONCC12>>C[C@@](O)(C(=P)Br)[C@H]1[C@@H]2CNO[C@@H]21  -261
CSC1CC1=N.OC1=C(S)CC1>>CS[C@@H]1C=C1N[C@]1(O)CC[C@H]1S  -53
CC=C1CSC1.CNC(S)C=O>>C=CC1([C@@H](O)[C@@H](S)NC)CSC1  -69
CN1CC1OCl.O=NC#CO>>[O-][N+]#C[C@@H](O)CN1C[C@H]1OCl  -251